[1,3] shift of a group, calculated (gas phase, no zero-point energy; closed-shell steps only; from a machine-learned potential)

reaction energy in kcal/mol
C=NO/C=C(/C)O | C=NC(C)(O)C=O | -39.4 ± 0.5
C=C=CO[SiH2]S | C=C(C=O)[SiH2]S | -3.4 ± 0.4
N=C=CC(=O)Cl | N=C(Cl)C=C=O | -1.0 ± 0.4
CO[C@@](F)(C#CF)O[C@@H](F)Br | COC(F)=C=C(F)OC(F)Br | -13.9 ± 0.8
ClC#C[C@@H]1C[C@@H]1Br | ClC1=C=CCC1Br | 14.1 ± 0.5
COCSC(=O)O | COCOC(O)=S | 9.0 ± 0.5
NC(CCO)N=C=O | N#COC(N)CCO | 18.8 ± 0.6
CCCOC(C)=C(C)C | CCCC(C)(C)C(C)=O | -21.4 ± 0.4
S=C(Cl)C1=CC2CN12 | S=C(Cl)C1=N[C@@H]2C[C@H]12 | -5.5 ± 0.6
COC1=CCC(=O)C(=O)O1 | COC(=O)C1CC(=O)C1=O | -3.3 ± 0.4